Lowest calculated barriers found (electronic energies, gas phase; reactants and products apart)

Reactions of C=C1[C@H](NC)[C@@]1(Cl)SN=O
  C=C(C(=S)Cl)C(N=O)NC   barrier 13.7 ± 0.7 kcal/mol   reaction energy -18.3 ± 0.7 kcal/mol
  C=C(N=O)C(NC)C(=S)Cl   barrier 33.0 ± 0.7 kcal/mol   reaction energy -19.8 ± 0.7 kcal/mol
  CNC1=C2CONSC21Cl   barrier 47.6 ± 0.7 kcal/mol   reaction energy 4.4 ± 0.7 kcal/mol
  CNC1C(Cl)=C1CON=S   barrier 53.9 ± 2.1 kcal/mol   reaction energy 24.0 ± 0.7 kcal/mol  ([3,3] sigmatropic shift)

---

Reactions of C=CC(O)O/C=C/OC(C)=O
  C=CC=O.CC(=O)OCC=O   barrier 34.2 ± 0.5 kcal/mol   reaction energy -1.2 ± 0.4 kcal/mol
  CC(=O)OC1CC=C(O)OC1   barrier 64.0 ± 0.4 kcal/mol   reaction energy -29.6 ± 0.4 kcal/mol

---

Reactions of CCC/C=C(\C)S
  CCCCC(C)=S   barrier 54.8 ± 0.5 kcal/mol   reaction energy -3.3 ± 0.5 kcal/mol  ([1,3] hydrogen shift)
  CCC[C@H]1S[C@H]1C   barrier 55.3 ± 2.1 kcal/mol   reaction energy -3.0 ± 0.5 kcal/mol

---

Reactions of C=CC(C#N)O/C=C/c1ccncc1
  N#C/C=C/CC(C=O)c1ccncc1   barrier 27.0 ± 1.0 kcal/mol   reaction energy -20.5 ± 1.0 kcal/mol  ([3,3] sigmatropic shift)
  C=CC1(O/C=C/c2ccncc2)C=N1   barrier 73.8 ± 1.0 kcal/mol   reaction energy 32.5 ± 1.0 kcal/mol

---

Reactions of N[C@H]1C=C2OC[C@@H]21
  N/C=C/C1=CCO1   barrier 10.3 ± 0.5 kcal/mol   reaction energy -43.0 ± 0.5 kcal/mol  (ring opening)
  C=CC(N)C=C=O   barrier 17.8 ± 0.5 kcal/mol   reaction energy -55.5 ± 0.5 kcal/mol
  C#COC/C=C/N   barrier 29.2 ± 0.5 kcal/mol   reaction energy -21.1 ± 0.5 kcal/mol

---

Reactions of C#C/N=C/S.C=C=NCS
  C=C1C=C=NC(S)N1CS   barrier 28.7 ± 0.7 kcal/mol   reaction energy -24.8 ± 0.7 kcal/mol  ([4+2] cycloaddition)
  C=c1n(CS)c[c-]/[n+]1=C/S   barrier 31.8 ± 0.7 kcal/mol   reaction energy -11.2 ± 0.7 kcal/mol  ([3+2] cycloaddition)
  SC/N=C1\CC=C=NC1S   barrier 32.5 ± 0.7 kcal/mol   reaction energy -27.6 ± 0.7 kcal/mol  ([4+2] cycloaddition)
  C=C=NCSC[C]/N=C\S   barrier 35.5 ± 0.7 kcal/mol   reaction energy -8.8 ± 0.7 kcal/mol  (addition)

---

Reactions of C=C[C@H](O/C=C\[C@@H]1CO1)C(C)C
  CC(C)/C=C/C[C@@H](C=O)[C@@H]1CO1   barrier 27.9 ± 0.5 kcal/mol   reaction energy -15.3 ± 0.5 kcal/mol  ([3,3] sigmatropic shift)
  C=CC(OC/C=C\C=O)C(C)C   barrier 55.5 ± 0.5 kcal/mol   reaction energy -19.2 ± 0.5 kcal/mol

---

Reactions of COCC1=CNC=C=C1
  C#C/C=C(\C=N)COC   barrier 26.7 ± 0.7 kcal/mol   reaction energy 0.9 ± 0.6 kcal/mol  (ring opening)
  C=C1C=C=CNC1.C=O   barrier 60.3 ± 0.6 kcal/mol   reaction energy 28.8 ± 0.6 kcal/mol  (loss of formaldehyde)